Calculated barriers (electronic energies, gas phase; relative to separate molecules; ±0.8 kcal/mol)

reactant: C(=C1/O[CH:3]=[S+]1)/[O-:4].N=[C:1]=C(N)[OH:2]
product: N=[C:1](C(N)=[O:2])[CH:3]1O/C(=C\[OH:4])S1
bonds: broken O2–H5; formed C1–C3, H5–O4
barrier: -2.9 kcal/mol

reactant: N=[C:1]=C(N)O.[O-]/C=C1\O[CH:2]=[S+]1
product: N=[C:1](C(=[NH2+])O)[CH:2]1O/C(=C\[O-])S1
bonds: formed C1–C2
barrier: 4.8 kcal/mol

reactant: N[C:2](O)=C=[NH:1].O1/[C:4](=[CH:3]\[O-:6])[S+]=[CH:5]1
product: N[C@:2](O)(C#[N:1])[C@H:3]1[C@H:4]2O[C@H:5](S2)[O:6]1
bonds: broken N1–H7; formed C2–C3, H7–C4, C5–O6
barrier: 13.2 kcal/mol